Calculated relative energies of isomers, kcal/mol (gas phase, electronic energies; best shapes found; ±1 kcal/mol)

isomer,energy
C#C[C@](C)(F)O[C@@H](C)Br,0.0
CC(F)=C=COC(C)Br,1.8
C#CC(C)(F)OCCBr,2.7

isomer,energy
FC(F)(F)c1ccc(CC(=S)S)cc1,0.0
FC(F)(F)C1=CC2SC(=S)CC2=CC1,13.0
FC(F)(F)C1=C[C@H]2SC(=S)C[C@@H]2C=C1,16.8
FC(F)(F)C1=CCC2(C=C1)CC(=S)S2,24.4